Easiest reactions found, calculated (electronic energies, gas phase; from a machine-learned potential, ±0.6 kcal/mol)

Start: CSC/N=C(\C)C(N)=C(C)C
1. C=C(C)/C(N)=C(/C)NCSC; ΔE 5.9 kcal/mol   activation energy 36.3 kcal/mol  ([1,5] hydrogen shift)

---

Start: CB(N)[C@@]1(O)NC[C@@H]1Br
1. CB(N)C(=O)C(Br)CN; ΔE -13.8 kcal/mol   activation energy 43.5 kcal/mol
2. CB(N)C1(O)[NH2+]C[C-]1Br; ΔE 55.5 kcal/mol   activation energy 76.9 kcal/mol  (hydrogen shift)